Isomers by computed energy, kcal/mol (gas phase, electronic energies; best shapes found; machine-learned potential)

| isomer | energy |
|---|---|
| FC(F)(F)/N=C/C=C/CCl | 0.0 |
| FC(F)(F)N1C=CC1CCl | 17.3 ± 0.7 |
| FC(F)(F)NC=C=CCCl | 18.0 ± 0.7 |

| isomer | energy |
|---|---|
| C/C([O-])=N/C=C/C=C1/C=CC=[S+]1 | 0.0 |
| C1=CC(c2cccs2)OCC=N1 | 25.5 ± 0.8 |
| O=C/C=N\C/C=C/c1cccs1 | 26.4 ± 0.8 |
| C(/C=C/c1cccs1)=N/C1CO1 | 36.4 ± 0.8 |
| C(=C/N=C1/CO1)/Cc1cccs1 | 43.2 ± 0.8 |
| C(=C/N=C1\CO1)/Cc1cccs1 | 43.6 ± 0.8 |
| OC[C]/N=C\C=C\c1cccs1 | 49.5 ± 0.8 |
| c1csc([C@@H]2C[C@H]2/N=C2/CO2)c1 | 50.9 ± 0.8 |

| isomer | energy |
|---|---|
| [C-]#[N+]/C(C#N)=C\[SiH3] | 0.0 |
| N#C/N=C/C1=C[SiH2]1 | 11.5 ± 0.5 |
| N#CN=C=C=C[SiH3] | 22.9 ± 0.5 |
| N#CN[C]C1=C[SiH2]1 | 47.9 ± 0.6 |

| isomer | energy |
|---|---|
| C1=NCCCC1 | 0.0 |
| C/C=C\N=C\C | 12.5 ± 0.4 |
| C/C=C\N=C/C | 15.9 ± 0.4 |
| C=N/C=C\CC | 18.7 ± 0.4 |
| C=C/C=N\CC | 19.1 ± 0.4 |

| isomer | energy |
|---|---|
| CC/C(=C(/C)N)C(C)SC=O | 0.0 |
| CC[C@]1(C(C)=N)OCS[C@@H]1C | 0.8 ± 0.8 |
| C=C(N)[C@@]1(CC)OCS[C@@H]1C | 4.3 ± 0.8 |

| isomer | energy |
|---|---|
| N=POCC(=O)O | 0.0 |
| O=C1CONP1O | 47.5 ± 0.5 |
| O=CCOP1NO1 | 50.5 ± 0.5 |
| O=C1COP1NO | 61.9 ± 0.5 |
| O=C(CO)/P=N/O | 74.6 ± 0.5 |

| isomer | energy |
|---|---|
| CC(=O)/C(=C\O)CO | 0.0 |
| CC(=O)C(C=O)CO | 3.8 ± 0.3 |
| C=C(O)C(C=O)CO | 15.1 ± 0.3 |
| CC(=O)[C@@H]1CO[C@@H]1O | 16.6 ± 0.3 |
| C=C1O[C@@H](O)[C@@H]1CO | 28.1 ± 0.3 |

| isomer | energy |
|---|---|
| CO/C=C/C=N | 0.0 |
| N/C=C/C1CO1 | 8.6 ± 0.4 |
| COC1C=CN1 | 23.8 ± 0.4 |

| isomer | energy |
|---|---|
| C/C(N)=C1/OCC(N)S1 | 0.0 |
| CC(N)C(=S)OCC=N | 6.9 ± 0.7 |
| C/C(N)=C(\S)OCC=N | 17.4 ± 0.6 |

| isomer | energy |
|---|---|
| C=C1N=CC=C1Br | 0.0 |
| C#C/N=C\C=C\Br | 41.7 ± 0.5 |
| BrC1C=C=NC=C1 | 43.2 ± 0.5 |
| C#CN[C]/C=C/Br | 81.4 ± 0.5 |